Computed reactions, easiest found (gas phase, electronic energies; relative to the pair in contact; products in contact; from a machine-learned potential, ±0.6 kcal/mol)

From COCC=O.[CH2-]C#N
* CC#N.CO/C=C/[O-], energy change -7.8 kcal/mol   Ea = 11.1 kcal/mol  (hydrogen transfer between molecules)
* C=C=N.CO/C=C/[O-], energy change 20.2 kcal/mol   Ea = 22.1 kcal/mol  (hydrogen transfer between molecules)
* CC#N.COC[C-]=O, energy change 16.7 kcal/mol   Ea = 22.5 kcal/mol  (hydrogen transfer between molecules)
* CC#N.[O-]C1COC1, energy change -0.9 kcal/mol   Ea = 30.9 kcal/mol
* COC[CH-]OCC#N, energy change 30.4 kcal/mol   Ea = 48.1 kcal/mol  (addition)
* CCC#N.O=CC[O-], energy change -20.0 kcal/mol   Ea = 58.0 kcal/mol  (substitution at carbon)
* C=C[N-]O/C=C/OC, energy change 48.3 kcal/mol   Ea = 71.2 kcal/mol  (addition)